Computed reactions, easiest found (gas phase, electronic energies; reactants and products apart; machine-learned potential)

Reactant: CC(=O)C(=O)Cl.NC1=CBCC1
Product: C[C@@](O)(C(=O)Cl)[C@H]1BCCC1=N
Barrier: 16.1 ± 0.8 kcal/mol
Reaction energy: -6.6 ± 0.8 kcal/mol

Reactant: CC(=O)C(=O)Cl.NC1=CBCC1
Product: CC1(O)C(Cl)=[O+][BH-]2CCC(=N)C21
Barrier: 32.7 ± 0.8 kcal/mol
Reaction energy: -14.7 ± 0.8 kcal/mol

Reactant: CC(=O)C(=O)Cl.NC1=CBCC1
Product: C.O=C(Cl)C(=O)NC1=CBCC1
Barrier: 77.8 ± 0.8 kcal/mol
Reaction energy: -10.1 ± 0.8 kcal/mol


Reactant: O=C=C(N=O)C(F)Cl
Product: O=N/C(=C/F)C(=O)Cl
Barrier: 38.3 ± 0.6 kcal/mol
Reaction energy: -0.9 ± 0.6 kcal/mol

Reactant: O=C=C(N=O)C(F)Cl
Product: O=N/C(=C\Cl)C(=O)F
Barrier: 41.3 ± 0.6 kcal/mol
Reaction energy: -8.4 ± 0.6 kcal/mol

Reactant: O=C=C(N=O)C(F)Cl
Product: O=C(F)C1=NOC1Cl
Barrier: 43.5 ± 0.6 kcal/mol
Reaction energy: -11.7 ± 0.6 kcal/mol

Reactant: O=C=C(N=O)C(F)Cl
Product: O=C=C=CF.O=NCl
Barrier: 45.5 ± 0.6 kcal/mol
Reaction energy: +32.9 ± 0.6 kcal/mol

Reactant: O=C=C(N=O)C(F)Cl
Product: O=C=C=NOC(F)Cl
Barrier: 67.2 ± 0.6 kcal/mol
Reaction energy: +15.8 ± 0.6 kcal/mol

Reactant: O=C=C(N=O)C(F)Cl
Product: O=CC1=NOC1(F)Cl
Barrier: 70.4 ± 0.6 kcal/mol
Reaction energy: +1.2 ± 0.6 kcal/mol


Reactant: C=C(F)OC(=N)CC
Product: CC(=O)F.CCC#N
Barrier: 22.0 ± 0.6 kcal/mol
Reaction energy: -21.4 ± 0.6 kcal/mol

Reactant: C=C(F)OC(=N)CC
Product: C=C=O.CCC(=N)F
Barrier: 50.1 ± 0.6 kcal/mol
Reaction energy: +6.9 ± 0.6 kcal/mol

Reactant: C=C(F)OC(=N)CC
Product: CC(=O)F.CC=C=N
Barrier: 52.7 ± 0.6 kcal/mol
Reaction energy: +6.0 ± 0.6 kcal/mol


Reactant: CC1=NC/C(=C\CN)SC1=S
Product: CC1=C([S-])S/C(=C/C[NH3+])C=N1
Barrier: 35.4 ± 0.8 kcal/mol
Reaction energy: +31.3 ± 0.8 kcal/mol

Reactant: CC1=NC/C(=C\CN)SC1=S
Product: CC1=C([S-])S/C(=C/C=[NH2+])CN1
Barrier: 62.3 ± 2.1 kcal/mol
Reaction energy: +19.0 ± 2.1 kcal/mol

Reactant: CC1=NC/C(=C\CN)SC1=S
Product: CC1=C([S-])[SH+]/C(=C/CN)C=N1
Barrier: 63.6 ± 0.8 kcal/mol
Reaction energy: +41.6 ± 0.8 kcal/mol

Reactant: CC1=NC/C(=C\CN)SC1=S
Product: CC(=C=S)N1CC(=S)C1CN
Barrier: 66.4 ± 0.8 kcal/mol
Reaction energy: +39.5 ± 0.8 kcal/mol

Reactant: CC1=NC/C(=C\CN)SC1=S
Product: C=C1CN=C(C)C(=S)S1.C=N
Barrier: 104.0 ± 0.8 kcal/mol
Reaction energy: +22.2 ± 0.8 kcal/mol